Loss of carbon monoxide, calculated barrier and reaction energy (gas phase, electronic energies; products apart; closed-shell steps only; from a machine-learned potential)

(barrier, reaction energy; kcal/mol)
COC(=O)[SiH2][SiH2]CN | CO[SiH2][SiH2]CN.[C-]#[O+] | 36 ± 1 | -9 ± 1
O=C1CCOC(F)C1=O | O=C1CCOC1F.[C-]#[O+] | 53 ± 1 | -3 ± 1
C=C(N)C(F)(CC)OC=O | C=C(N)C(O)(F)CC.[C-]#[O+] | 64 ± 1 | 4 ± 1
O=C=C(O)CSCO | O=CCSCO.[C-]#[O+] | 67 ± 1 | -16 ± 1
CC(=O)NC(CO)CN(C)C | CNC(CO)CN(C)C.[C-]#[O+] | 120 ± 2 | 33 ± 1